Calculated reaction path (electronic energies, gas phase; ±0.5 kcal/mol)

CC(C)CCO → C=CC(C)C.O (loss of water)

18
reactant, positions in Å
C 0.8 -1.4 1.0
C 0.9 -0.5 -0.2
O 0.9 -0.7 2.3
C -0.4 0.1 -0.6
C -0.2 1.1 -1.8
C -1.2 0.9 0.5
H -0.1 -2.0 1.0
H 1.7 -2.1 1.0
H 1.6 0.3 0.1
H 1.3 -1.0 -1.0
H 0.2 -0.1 2.3
H -1.1 -0.7 -0.9
H 0.4 1.9 -1.5
H -1.2 1.4 -2.2
H 0.3 0.5 -2.6
H -0.5 1.7 0.9
H -2.1 1.4 0.1
H -1.5 0.2 1.3

18
transition state, 70 kcal/mol above the reactant
C 0.7 -1.4 1.0
C 0.7 -0.6 -0.2
O 1.5 -0.1 2.0
C -0.5 0.0 -0.8
C -0.1 1.0 -1.9
C -1.4 0.7 0.3
H -0.2 -1.6 1.5
H 1.4 -2.2 1.1
H 1.3 0.1 0.8
H 1.5 -0.9 -0.9
H 0.8 0.3 2.6
H -1.2 -0.7 -1.2
H 0.5 1.8 -1.5
H -1.0 1.5 -2.3
H 0.4 0.5 -2.7
H -0.8 1.5 0.7
H -2.3 1.2 -0.1
H -1.7 0.1 1.1

18
product, +6 kcal/mol relative to the reactant
C 0.5 -1.6 0.9
C 0.5 -1.1 -0.3
O 1.5 1.6 1.6
C -0.6 -0.2 -0.9
C 0.1 1.0 -1.6
C -1.6 0.2 0.1
H -0.2 -1.3 1.7
H 1.3 -2.2 1.2
H 1.4 0.6 1.3
H 1.3 -1.4 -1.0
H 1.9 1.5 2.4
H -1.1 -0.8 -1.7
H 0.5 1.6 -0.8
H -0.7 1.6 -2.1
H 0.8 0.7 -2.3
H -1.2 0.8 0.9
H -2.4 0.8 -0.4
H -2.1 -0.6 0.6

Changing bonds at start, saddle and product (Å; atoms numbered as listed): C1–O3 1.42, 1.87, 3.34; C2–H9 1.09, 1.42, 2.58; O3–H9 2.56, 1.26, 0.96